Easiest reactions found, calculated (gas phase, no zero-point energy; products apart)

Reactant: CCC(=O)OCC(F)=S
Product: CCC1(F)OCC(=S)O1
Reaction energy: -3 ± 1 kcal/mol
Barrier: 49 ± 1 kcal/mol

Reactant: CCC(=O)OCC(F)=S
Product: C/C=C1\OCC(F)(S)O1
Reaction energy: 19 ± 1 kcal/mol
Barrier: 49 ± 1 kcal/mol

Reactant: CCC(=O)OCC(F)=S
Product: C=C(F)SOC(=O)CC
Reaction energy: 20 ± 1 kcal/mol
Barrier: 55 ± 1 kcal/mol

Reactant: CCC(=O)OCC(F)=S
Product: CCC(=O)O/C=C(\F)S
Reaction energy: 10 ± 1 kcal/mol
Barrier: 63 ± 1 kcal/mol

Reactant: CCC(=O)OCC(F)=S
Product: CCC(=O)OC=C=S.F
Reaction energy: 27 ± 1 kcal/mol
Barrier: 68 ± 1 kcal/mol

Reactant: NC(N)/N=C\C(Br)=C/Cl
Product: NC(N)=N/C=C(/Br)CCl
Reaction energy: -26 ± 1 kcal/mol
Barrier: 39 ± 1 kcal/mol

Reactant: NC(N)/N=C\C(Br)=C/Cl
Product: N=C/C(Br)=C\Cl.N=CN
Reaction energy: 5 ± 1 kcal/mol
Barrier: 47 ± 1 kcal/mol

Reactant: NC(N)/N=C\C(Br)=C/Cl
Product: N.N=C/N=C\C(Br)=C/Cl
Reaction energy: 13 ± 1 kcal/mol
Barrier: 59 ± 1 kcal/mol

Reactant: C=C(CCN)C(C)CC
Product: C=C(C)C(C)CC.C=N
Reaction energy: 20 ± 1 kcal/mol
Barrier: 50 ± 1 kcal/mol

Reactant: C=C(CCN)C(C)CC
Product: C=C(CC)[C@@H](C)[C@@H](C)N
Reaction energy: -3 ± 1 kcal/mol
Barrier: 110 ± 2 kcal/mol

Reactant: CNCC(C)(Cl)OC
Product: CN[C@@H](Cl)[C@@H](C)OC
Reaction energy: -1 ± 1 kcal/mol
Barrier: 52 ± 1 kcal/mol

Reactant: CNCC(C)(Cl)OC
Product: CCl.CNCC(C)=O
Reaction energy: 4 ± 1 kcal/mol
Barrier: 72 ± 1 kcal/mol

Reactant: CNCC(C)(Cl)OC
Product: C=C(Cl)CNC.CO
Reaction energy: 22 ± 1 kcal/mol
Barrier: 72 ± 1 kcal/mol

Reactant: CNCC(C)(Cl)OC
Product: CN/C=C(\C)Cl.CO
Reaction energy: 18 ± 1 kcal/mol
Barrier: 77 ± 1 kcal/mol

Reactant: CNCC(C)(Cl)OC
Product: CN/C=C(/C)Cl.CO
Reaction energy: 15 ± 1 kcal/mol
Barrier: 77 ± 1 kcal/mol

Reactant: CC[C@@H]1[C@@H](N)[C@]1(N=N)NC
Product: CCC(C=N)/C(=N\N)NC
Reaction energy: -20 ± 1 kcal/mol
Barrier: 11 ± 1 kcal/mol

Reactant: CCC1=CNC2NP12
Product: CCC1=PN=CNC1
Reaction energy: -9 ± 1 kcal/mol
Barrier: 41 ± 1 kcal/mol

Reactant: CCC1=CNC2NP12
Product: CC/C(C=N)=P/C=N
Reaction energy: 19 ± 1 kcal/mol
Barrier: 46 ± 1 kcal/mol

Reactant: CCC1=CNC2NP12
Product: CCC1=PC(N)N=C1
Reaction energy: -4 ± 1 kcal/mol
Barrier: 56 ± 1 kcal/mol

Reactant: CCC1=CNC2NP12
Product: CCC1=PNCN=C1
Reaction energy: -8 ± 1 kcal/mol
Barrier: 57 ± 1 kcal/mol

Reactant: CCC1=CNC2NP12
Product: CCC1=PNC=NC1
Reaction energy: -12 ± 1 kcal/mol
Barrier: 57 ± 1 kcal/mol

Reactant: CCC1=CNC2NP12
Product: CCc1cncp1N
Reaction energy: -11 ± 1 kcal/mol
Barrier: 84 ± 1 kcal/mol